Partners for C1CC1C1CO1: lowest calculated barriers found (electronic energies, gas phase; reactants and products apart; closed-shell steps only; machine-learned potential)

| partner | products | barrier (kJ/mol) | reaction energy (kJ/mol) |
|---|---|---|---|
| 2-methoxybutadiene | C/C=C(\CC1(C2CC2)CO1)OC | 252 ± 2 | -107 ± 2 |
| 1,3-butadiene | C/C=C\CC1(C2CO2)CC1 | 238 ± 9 | -99 ± 2 |
| hydrogen cyanide | C1=NCC(C2CC2)O1 | 253 ± 2 | -162 ± 2 |
| methylenetrimethylphosphorane | CP1(C)(C)CCC(C2CC2)O1 | 168 ± 4 | -244 ± 3 |
| methyl azide | C/N=N/N=C/C1CC1.C=O | 222 ± 3 | -24 ± 3 |
| hydrazoic acid | C=NN=N.O=CC1CC1 | 204 ± 3 | -14 ± 3 |